Computed activation energies (gas phase, electronic energies; closed-shell steps only)

Reactions of CC1=NOCC1CS
- C[C@]12NOC[C@H]1CS2: Ea = 46.1 ± 0.6 kcal/mol
- C=S.CC1=CCON1: Ea = 48.1 ± 0.6 kcal/mol
- CC1=NSCC1CO: Ea = 50.4 ± 2.1 kcal/mol
- C=S.CC1=NOCC1: Ea = 74.2 ± 2.1 kcal/mol
- C=C1CON=C1C.S: Ea = 74.3 ± 0.6 kcal/mol  (loss of hydrogen sulfide)
- C=C1NOCC1CS: Ea = 76.8 ± 0.6 kcal/mol  ([1,3] hydrogen shift)
- C/C(CS)=C(/C)N=O: Ea = 81.2 ± 0.6 kcal/mol
- C=C(CS)C(C)N=O: Ea = 85.3 ± 0.6 kcal/mol


Reactions of C/C=C(/C)OC1=CCC1
- C=CC(=C)O/C(C)=C\C: Ea = 37.1 ± 0.4 kcal/mol  (ring opening)
- C=C=CC.O=C1CCC1: Ea = 60.4 ± 0.5 kcal/mol
- C1=CCC1.C=CC(C)=O: Ea = 61.6 ± 2.0 kcal/mol
- CC[C@]1(C)O[C@]12C=CC2: Ea = 74.1 ± 0.4 kcal/mol
- C=C=CC.OC1=CCC1: Ea = 78.3 ± 0.4 kcal/mol
- CC1=CCC2(CCC2)O1: Ea = 88.2 ± 0.4 kcal/mol